Calculated relative energies of isomers, kcal/mol (electronic energies, gas phase; best shapes found; from a machine-learned potential, ±0.7 kcal/mol)

C=CC(S/C=C/C=O)C(C)=O < CC(=O)/C=C/CC(C=O)C=S < C=C[C@@H]1S[C@@H](CC=O)OC1=C < C=C/C=C(/C)OC(C=O)C=S < CC(=O)[C@@H]1S[C@H]2C=CO[C@H]1C2
0.0, 1.6, 6.2, 23.4, 76.3

---

CCC(CCCl)C(N)=O < CC[C@@H]1CCO[C@]1(N)Cl < CCC(CCN)C(=O)Cl < CC[C@@]1(Cl)CCO[C@@H]1N < CCC(CCO)C(=N)Cl < CC/C(CCO)=C(\N)Cl
0.0, 13.0, 13.2, 16.2, 23.9, 31.0